Isomers by computed energy, kcal/mol (electronic energies, gas phase; best shapes found)

C#C[C@H](Cl)[C@@H](N)CC(C)=O  0.0
C#CC(Cl)(C=N)C(C)(C)O  10.9 ± 0.7
C#C[C@]1(Cl)[C@@H](N)C[C@]1(C)O  13.1 ± 0.7

CCNC(C)C#N  0.0
CC/N=C(/C)C=N  13.3 ± 0.5
CCNC(C)=C=N  27.6 ± 0.5
CC/N=C(\C)[C]N  44.0 ± 0.5

C/C=C(/C=O)N(C)C(N)=O  0.0
C/C=C1/C(O)N=C(O)N1C  11.2 ± 0.7
C/C=C(/C=O)N(C)C(=N)O  15.6 ± 0.7
CC1NC(O)=[N+](C)/C1=C/[O-]  39.2 ± 0.7

F[C@@H]1[C@H]2[C@H]3C=C[C@@H]1C[C@H]32  0.0
FC1=C[C@H]2C=CC[C@@H]1C2  4.0 ± 0.6
C=C[C@H]1[C@H]2CC=C(F)[C@@H]12  25.8 ± 0.6

CNCP=O  0.0
OP1CNC1  0.9 ± 0.3
C=NCPO  1.0 ± 0.3
C=[NH+]C[P-]O  34.8 ± 2.0

CCC1CCSC1=S  0.0
CCC1=C(S)SCC1  8.4 ± 0.6
C/C=C(/CC)C(=S)S  19.8 ± 0.6
C=CC(CC)C(=S)S  22.9 ± 0.6
CCC1(C(=S)S)CC1  25.6 ± 0.6
CCC1=C([S-])[SH+]CC1  44.1 ± 0.6

COC(=O)/C=[O+]\CC(C)(C)C  0.0
COC(=O)COCC[C+](C)C  0.7 ± 0.5
COC(O)=C=[O+]CC(C)(C)C  38.5 ± 0.5

CC(C)=C(F)C(=S)Br  0.0
CC(C)(Br)C(F)=C=S  8.0 ± 0.6
CC(CBr)C(F)=C=S  9.9 ± 0.6
CC(C)(Br)C#CSF  26.3 ± 0.6

C/C(C=S)=C\C=S  0.0
C/C(C=C=S)=C/S  5.7 ± 0.5
C=C(C=S)/C=C\S  6.8 ± 0.5
CC1=CSC1C=S  7.5 ± 0.5
CC(=C=S)/C=C\S  8.3 ± 0.5
CC(=C=CS)C=S  16.7 ± 0.5

CCc1cccc(C)c1  0.0
CCC1=C[C@H]2C[C@H]2C=C1  37.7 ± 0.4
CCC1=C=C(C)CC=C1  73.9 ± 0.4